Computed reactant, transition state and product (electronic energies, gas phase; from a machine-learned potential, ±0.8 kcal/mol)

C=C1CCC[C@@]2(Cl)C[C@]12CN → C=N.CC1=C2CC2(Cl)CCC1

25
reactant, positions in Å
C -0.24 1.69 1.87
C 0.11 0.80 0.94
C 1.56 0.40 0.62
C 1.93 0.09 -0.87
C 0.79 -0.35 -1.85
C -0.40 0.45 -1.39
Cl -0.03 2.19 -1.62
C -1.85 0.33 -0.99
C -0.76 0.04 0.02
C -0.72 -1.46 0.33
N -1.55 -1.82 1.47
H -1.29 1.91 2.05
H 0.50 2.23 2.44
H 1.79 -0.48 1.22
H 2.22 1.19 0.98
H 2.38 0.99 -1.29
H 2.71 -0.67 -0.88
H 0.59 -1.41 -1.77
H 1.09 -0.14 -2.88
H -2.38 1.27 -1.01
H -2.44 -0.53 -1.27
H 0.30 -1.80 0.54
H -1.07 -2.04 -0.53
H -2.51 -1.56 1.29
H -1.26 -1.27 2.28

25
transition state, 50.4 kcal/mol above the reactant
C -0.47 0.77 2.21
C -0.01 0.78 0.89
C 1.48 0.62 0.58
C 1.92 0.13 -0.84
C 0.82 -0.26 -1.88
C -0.32 0.67 -1.59
Cl 0.10 2.35 -2.04
C -1.80 0.52 -1.28
C -0.78 0.50 -0.21
C -0.79 -1.67 0.43
N -1.20 -1.69 1.70
H -1.46 1.17 2.40
H 0.25 0.92 3.00
H 1.87 -0.07 1.33
H 1.97 1.57 0.78
H 2.50 0.93 -1.29
H 2.60 -0.72 -0.73
H 0.49 -1.29 -1.75
H 1.22 -0.16 -2.89
H -2.38 1.42 -1.46
H -2.32 -0.40 -1.52
H 0.26 -1.86 0.26
H -1.48 -1.89 -0.37
H -2.21 -1.63 1.76
H -0.77 -0.64 2.21

25
product, 5.2 kcal/mol relative to the reactant
C -0.72 0.72 2.29
C -0.09 1.00 0.96
C 1.36 0.60 0.76
C 1.80 0.54 -0.71
C 0.63 0.21 -1.67
C -0.36 1.33 -1.49
Cl 0.06 2.79 -2.42
C -1.83 1.25 -1.06
C -0.73 1.47 -0.10
C -0.27 -3.36 0.02
N -0.60 -2.48 0.87
H -1.79 0.92 2.26
H -0.28 1.35 3.06
H 1.44 -0.39 1.21
H 2.03 1.25 1.33
H 2.20 1.51 -1.02
H 2.60 -0.19 -0.82
H 0.15 -0.73 -1.37
H 0.98 0.12 -2.70
H -2.43 2.08 -1.40
H -2.33 0.29 -1.05
H 0.79 -3.55 -0.15
H -0.97 -3.95 -0.57
H -1.61 -2.40 0.92
H -0.55 -0.32 2.57

Changing bonds at start, saddle and product (Å; atoms numbered as listed): C9-C10 1.54, 2.27, 4.86; N11-H25 1.01, 1.25, 2.75; C1-H25 3.16, 1.44, 1.09